Loss of ethane, calculated barrier and reaction energy (electronic energies, gas phase; products apart; closed-shell steps only; from a machine-learned potential)

(barrier, reaction energy; kcal/mol)
CCC(=N)CC(S)OC>>CC.COC1CC(=N)S1  87.1 ± 0.6  16.4 ± 0.6
CCC(O)(S)C(C)=N>>CC.CC(=N)C(=O)S  89.0 ± 0.6  7.3 ± 0.6
CBSCC(O)CC>>CBSCC=O.CC  94.6 ± 0.6  16.5 ± 0.6
COC[C@@H](C)[C@H](OC)B(C)O>>CC.CO[C@@H]1B(O)OC[C@H]1C  87.4 ± 0.8  -28.8 ± 0.8
CCC(C)(S)N(C)N>>CC.CC(=S)N(C)N  75.5 ± 0.6  3.8 ± 0.6
CC[C@@H](O)[C@H]1C=CC1>>CC.O=CC1C=CC1  90.2 ± 0.3  14.6 ± 0.3
CCC(O)(P)C=S>>CC.O=C(P)C=S  96.4 ± 0.5  16.9 ± 0.5
CCC(O)/C(O)=C(/C)NC>>C/N=C(C)/C(O)=C/O.CC  63.1 ± 0.7  14.2 ± 0.7
CC[C@@]1([C@@](C)(O)CC)CN1>>CC.CCC(C)(O)C1=NC1  102.5 ± 0.8  30.0 ± 0.7
BNC(C)(Cl)CC>>B/N=C(/C)Cl.CC  107.2 ± 0.5  26.6 ± 0.5
CCC1(OC)CCBN1>>CC.COC1=NBCC1  100.8 ± 0.6  22.5 ± 0.6
CCC(CCO)(NC)OC>>C/N=C(\CCO)OC.CC  95.1 ± 0.7  5.0 ± 0.7